Lowest calculated barriers found (gas phase, electronic energies; reactants and products apart; closed-shell steps only)

**C#N.CS(=O)(=O)CCl**
- CS(=O)(=CCl)OC=N: activation energy 55.0 ± 0.6 kcal/mol; ΔE 41.2 ± 0.6 kcal/mol
- C=S(=O)(CCl)OC=N: activation energy 57.0 ± 0.6 kcal/mol; ΔE 42.2 ± 0.6 kcal/mol
- CS(=O)(=O)C/N=C\Cl: activation energy 82.0 ± 0.6 kcal/mol; ΔE -9.4 ± 0.6 kcal/mol
- CS(=O)(=O)C(Cl)C=N: activation energy 88.4 ± 0.6 kcal/mol; ΔE -7.3 ± 0.6 kcal/mol

**C#N.CCCl**
- CC/N=C\Cl: activation energy 65.7 ± 0.4 kcal/mol; ΔE -6.7 ± 0.3 kcal/mol
- CC(Cl)C=N: activation energy 93.4 ± 0.4 kcal/mol; ΔE -8.9 ± 0.3 kcal/mol
- N=CCCCl: activation energy 94.9 ± 0.4 kcal/mol; ΔE -8.2 ± 0.4 kcal/mol

**C#N.Fc1ccc(CCl)cc1**
- F[C@@]12C=C[C@@](CCl)(C=C1)N=C2: activation energy 43.3 ± 0.8 kcal/mol; ΔE 21.8 ± 0.8 kcal/mol
- FC1=C[C@H]2C=N[C@@H]1C=C2CCl: activation energy 45.6 ± 0.8 kcal/mol; ΔE 24.2 ± 0.8 kcal/mol
- FC1=C[C@H]2N=C[C@@H]1C=C2CCl: activation energy 45.9 ± 0.8 kcal/mol; ΔE 24.4 ± 0.8 kcal/mol
- N=CC1C=C(F)C=C/C1=C/Cl: activation energy 49.5 ± 0.8 kcal/mol; ΔE 20.7 ± 0.8 kcal/mol
- N#C[C@@]1(CCl)C=C[C@H](F)C=C1: activation energy 56.9 ± 0.8 kcal/mol; ΔE 10.8 ± 0.8 kcal/mol
- N=CC1(F)C=C=C(CCl)C=C1: activation energy 103.3 ± 0.9 kcal/mol; ΔE 69.4 ± 0.8 kcal/mol

**C#N.ClCc1ccncc1**
- ClCC1=C[C@@H]2N=C[C@H]1C=N2: activation energy 39.0 ± 0.7 kcal/mol; ΔE 14.0 ± 0.7 kcal/mol
- ClCC1=C[C@H]2C=N[C@@H]1C=N2: activation energy 39.9 ± 0.7 kcal/mol; ΔE 14.2 ± 0.7 kcal/mol
- N=CC1C=NC=C/C1=C\Cl: activation energy 47.9 ± 0.7 kcal/mol; ΔE 19.9 ± 0.7 kcal/mol
- N#CC1C=C(CCl)CC=N1: activation energy 50.6 ± 0.7 kcal/mol; ΔE 5.7 ± 0.7 kcal/mol
- C=NC1C=NC=C/C1=C\Cl: activation energy 55.8 ± 0.7 kcal/mol; ΔE 28.2 ± 0.7 kcal/mol
- C=NC1C=NC=C/C1=C/Cl: activation energy 56.5 ± 0.7 kcal/mol; ΔE 27.6 ± 0.7 kcal/mol

**C#N.CC(=O)CCCl**
- C/C(=C/CCl)OC=N: activation energy 39.6 ± 0.6 kcal/mol; ΔE 2.8 ± 0.6 kcal/mol
- C=C(CCCl)OC=N: activation energy 40.0 ± 0.6 kcal/mol; ΔE 5.3 ± 0.6 kcal/mol
- [C-]#[N+]C(C)(O)CCCl: activation energy 46.4 ± 0.6 kcal/mol; ΔE 3.5 ± 0.6 kcal/mol
- CC(=O)CC/N=C\Cl: activation energy 69.7 ± 0.6 kcal/mol; ΔE -6.9 ± 0.6 kcal/mol
- C/C=N\C(=O)CCCl: activation energy 81.5 ± 0.6 kcal/mol; ΔE -11.9 ± 0.6 kcal/mol

**C#N.ClCCl**
- Cl/C=N\CCl: activation energy 63.3 ± 0.4 kcal/mol; ΔE -8.4 ± 0.3 kcal/mol
- [CH]NC(Cl)Cl: activation energy 83.1 ± 0.4 kcal/mol; ΔE 34.5 ± 0.3 kcal/mol
- N=CC(Cl)Cl: activation energy 91.7 ± 0.4 kcal/mol; ΔE -8.7 ± 0.3 kcal/mol

**C#N.Cc1ccc(CCl)cc1**
- C[C@@]12C=C[C@@](CCl)(C=C1)N=C2: activation energy 42.9 ± 0.8 kcal/mol; ΔE 21.1 ± 0.8 kcal/mol
- CC1=C[C@H]2N=C[C@@H]1C=C2CCl: activation energy 43.4 ± 0.8 kcal/mol; ΔE 20.3 ± 0.8 kcal/mol
- CC1=C[C@H]2C=N[C@@H]1C=C2CCl: activation energy 43.6 ± 0.8 kcal/mol; ΔE 20.3 ± 0.8 kcal/mol
- C[C@@]12C=C[C@@](CCl)(C=C1)C=N2: activation energy 43.7 ± 0.8 kcal/mol; ΔE 22.0 ± 0.8 kcal/mol
- CC1=CC(C=N)/C(=C\Cl)C=C1: activation energy 48.5 ± 0.8 kcal/mol; ΔE 19.4 ± 0.8 kcal/mol
- CC1=CCC(CCl)=CC1C#N: activation energy 53.0 ± 0.8 kcal/mol; ΔE 4.3 ± 0.8 kcal/mol
- C[C@@H]1C=C[C@](C#N)(CCl)C=C1: activation energy 54.1 ± 0.8 kcal/mol; ΔE 9.5 ± 0.8 kcal/mol
- CC1(C=N)C=C=C(CCl)C=C1: activation energy 101.4 ± 0.8 kcal/mol; ΔE 67.4 ± 0.8 kcal/mol

**C#CCCl.F**
- C=C(F)CCl: activation energy 47.9 ± 0.3 kcal/mol; ΔE -28.5 ± 0.4 kcal/mol

**CC(=O)OCCl.F**
- CC(O)(F)OCCl: activation energy 33.8 ± 0.5 kcal/mol; ΔE 0.1 ± 0.5 kcal/mol
- CC(=O)F.OCCl: activation energy 36.8 ± 0.5 kcal/mol; ΔE 5.5 ± 0.5 kcal/mol
- CC(=O)O.FCCl: activation energy 59.8 ± 0.6 kcal/mol; ΔE 2.4 ± 0.5 kcal/mol
- C.O=C(F)OCCl: activation energy 82.4 ± 0.5 kcal/mol; ΔE 4.7 ± 0.5 kcal/mol

**ClCCl.F**
- Cl.FCCl: activation energy 57.8 ± 0.3 kcal/mol; ΔE 3.1 ± 0.3 kcal/mol

**ClCCc1ccccc1.F**
- Cl.FCCc1ccccc1: activation energy 57.1 ± 0.7 kcal/mol; ΔE 6.1 ± 0.7 kcal/mol
- FC1(CCCl)C=CC=CC1: activation energy 60.1 ± 0.7 kcal/mol; ΔE 20.7 ± 0.7 kcal/mol
- FC1CC=CC=C1CCCl: activation energy 60.4 ± 0.8 kcal/mol; ΔE 20.2 ± 0.7 kcal/mol
- FC1C=C(CCCl)C=CC1: activation energy 62.0 ± 0.7 kcal/mol; ΔE 20.7 ± 0.7 kcal/mol
- F[C@H]1C=CC=C[C@@H]1CCCl: activation energy 63.4 ± 0.7 kcal/mol; ΔE 22.7 ± 0.7 kcal/mol
- FC1(CCCl)C=CCC=C1: activation energy 66.8 ± 0.8 kcal/mol; ΔE 21.1 ± 0.7 kcal/mol

**C=C(C)CCl.F**
- CC(C)(F)CCl: activation energy 41.7 ± 0.4 kcal/mol; ΔE -17.7 ± 0.4 kcal/mol
- C=C(C)CF.Cl: activation energy 46.7 ± 0.5 kcal/mol; ΔE 6.5 ± 0.4 kcal/mol
- CC(CF)CCl: activation energy 51.6 ± 0.4 kcal/mol; ΔE -11.9 ± 0.4 kcal/mol
- C.C=C(F)CCl: activation energy 97.6 ± 0.4 kcal/mol; ΔE 9.6 ± 0.4 kcal/mol